Calculated reaction path (gas phase, no zero-point energy; machine-learned potential, ±0.6 kcal/mol)

CC(O)CC#CC=N → C=C=CC=N.CC=O (loss of acetaldehyde)

Reactant (Å):
C -0.475 -2.280 -1.688
C -0.276 -0.912 -1.078
O -1.560 -0.334 -0.927
C 0.437 -1.007 0.275
C 0.566 0.312 0.887
C 0.586 1.444 1.310
C 0.648 2.768 1.854
N -0.092 3.700 1.390
H 0.483 -2.776 -1.838
H -0.979 -2.191 -2.647
H -1.090 -2.893 -1.031
H 0.334 -0.293 -1.744
H -1.452 0.539 -0.536
H 1.422 -1.456 0.147
H -0.145 -1.657 0.931
H 1.353 2.912 2.672
H 0.089 4.563 1.899

Transition state (Å), 47 kcal/mol above it:
C -0.801 -2.060 -1.263
C -0.119 -0.720 -1.389
O -0.838 0.331 -1.245
C 1.271 -0.937 0.120
C 0.931 0.197 0.789
C 0.191 1.221 0.890
C -0.017 2.385 1.729
N -0.922 3.238 1.445
H -0.089 -2.882 -1.324
H -1.514 -2.156 -2.082
H -1.352 -2.118 -0.327
H 0.679 -0.659 -2.133
H -0.488 0.970 -0.187
H 2.203 -0.944 -0.432
H 0.991 -1.887 0.558
H 0.643 2.474 2.592
H -0.919 3.985 2.137

Product (Å), at +11 kcal/mol:
C -1.105 -2.074 -1.639
C -0.713 -0.747 -2.209
O -1.247 0.299 -1.930
C 1.644 -0.811 0.646
C 0.871 0.238 0.733
C 0.102 1.298 0.839
C 0.238 2.226 1.962
N -0.516 3.251 2.049
H -0.231 -2.545 -1.186
H -1.441 -2.726 -2.447
H -1.893 -1.956 -0.901
H 0.120 -0.766 -2.935
H -0.652 1.508 0.090
H 2.592 -0.763 0.128
H 1.356 -1.751 1.098
H 1.010 1.979 2.693
H -0.285 3.781 2.886

Bond lengths, start to saddle to product (Å; atoms in order): C2–C4 1.53, 2.06, 3.70; O3–H13 0.96, 1.28, 2.43; C6–H13 2.90, 1.30, 1.08